Calculated reactions, lowest barriers found (gas phase, electronic energies; relative to separate molecules; ±1.8 kJ/mol)

reaction, barrier, reaction energy (kJ/mol)
Cl.FCC1CS1 >> FCC(Cl)CS  188  -61
Cl.FCC1CS1 >> FCC(S)CCl  198  -58